[1,3] hydrogen shift: 25 computed examples (electronic energies, gas phase; closed-shell steps only; machine-learned potential)

(barrier, reaction energy; kJ/mol)
- [OH2+]CS → OC[SH2+]: 82 ± 1, -7 ± 1
- [OH2+]Cc1ccccc1 → OCC1C=C[CH+]C=C1: 126 ± 2, 52 ± 1
- [OH2+]Cc1ccc(C(F)(F)F)cc1 → OCC1C=C[C+](C(F)(F)F)C=C1: 136 ± 4, 70 ± 4
- N=C(O)C1BSC1 → NC(=O)C1BSC1: 139 ± 2, -54 ± 2
- CC1=COC=C=C1CN=O → CC1=COC=C/C1=C\N=O: 144 ± 3, -233 ± 9
- CC(=O)NCC(=O)OC(C)CBr → C/C(O)=N\CC(=O)OC(C)CBr: 207 ± 4, 60 ± 4
- CC(C)OC(=O)CS(C)=O → [CH2-][S+](O)CC(=O)OC(C)C: 218 ± 3, 123 ± 3
- BC1CS/C1=C/NO → B[C@@H]1CS[C@@H]1/C=N/O: 225 ± 3, -35 ± 2
- N/C=C/OCCl → N=CCOCCl: 265 ± 2, -13 ± 2
- C=C(P)CC(F)C/C(C)=N/C → C=C(P)CC(F)/C=C(\C)NC: 271 ± 3, 18 ± 3
- CC(CN=N)C(=N)N → CC(CN=N)=C(N)N: 275 ± 2, 31 ± 2
- CC(C)OC(=O)CS(C)(=O)=O → C=S(=O)(O)CC(=O)OC(C)C: 280 ± 3, 185 ± 3
- CC(=O)OC(C)C[N+](=O)[O-] → CC(=O)OC(C)/C=[N+](/[O-])O: 281 ± 3, 66 ± 3
- CC(=O)OC(C)CC=O → CC(=O)OC(C)/C=C/O: 281 ± 2, 33 ± 2
- C[C@@H]1C(N=N)[C@H]1C → C[C@@H]1C(=NN)[C@H]1C: 288 ± 2, 38 ± 2
- CC(=O)NCC(=O)OC(C)CBr → C=C(O)NCC(=O)OC(C)CBr: 289 ± 4, 109 ± 4
- CC(=O)CC(=O)OC(C)C → C=C(O)CC(=O)OC(C)C: 291 ± 2, 36 ± 2
- C=CC(=C=O)C(=O)CN → C=C=C(C=O)C(=O)CN: 298 ± 3, 67 ± 3
- CC(=O)CCC(C)OC(=O)CB(O)O → C/C(O)=C\CC(C)OC(=O)CB(O)O: 300 ± 4, 35 ± 4
- CC(CC=O)OC(=O)CBr → CC(/C=C\O)OC(=O)CBr: 301 ± 3, 37 ± 3
- CCC(=O)OC(C)C → C/C=C(/O)OC(C)C: 312 ± 1, 118 ± 1
- CC(=O)OC(C)CCC(=O)O → C=C(O)OC(C)CCC(=O)O: 314 ± 2, 117 ± 2
- COCC(=O)OC(C)C → CO/C=C(/O)OC(C)C: 315 ± 2, 121 ± 2
- CC(C)OC(=O)CCC(=O)O → CC(C)O/C(O)=C/CC(=O)O: 326 ± 2, 114 ± 2
- C=C(/C(C)=C\C)N(C)N(C)C → C=C(CC)C(=C)N(C)N(C)C: 355 ± 3, 6 ± 3